Isomers, calculated energies in kJ/mol (gas phase, electronic energies; best shapes found; ±2 kJ/mol)

| isomer | energy |
|---|---|
| NCC1(S)C=NCC1 | 0 |
| C=C(S)CCNC=N | 20 |
| CNC1NCCC1=S | 34 |
| S=C1CCNCNC1 | 35 |
| S[C@]12CCN[C@H]1NC2 | 48 |
| S[C@]12[CH-]C[NH2+][C@H]1NC2 | 330 |

| isomer | energy |
|---|---|
| O=c1ccc(=S)os1 | 0 |
| OC1=C=CC(=S)OS1 | 198 |
| O=C1SOC2(S)C=C12 | 236 |